[1,3] shift of a group, calculated (electronic energies, gas phase; closed-shell steps only)

reaction energy in kcal/mol
- CCc1ccc(OOC)o1 → CCC1=CC(OC)C(=O)O1: -64.8 ± 0.4
- CC(Cl)(CN)N=C=O → C/C(CN)=N/C(=O)Cl: +10.1 ± 0.6
- OC1(Br)CC=N1 → OC1=NC(Br)C1: -9.7 ± 0.4
- O=C(C[SiH3])OCBr → C=C(O[SiH3])OCBr: +5.8 ± 0.5
- S=C1CC1(S)Br → SC1=C(SBr)C1: +9.1 ± 0.4
- COC(C)(Cl)SC(C)=O → COC(C)(Cl)OC(C)=S: +11.8 ± 0.6
- SC1N=CCS1 → SC1CSC=N1: -3.9 ± 0.4
- CS(=O)CC(=O)OCC#N → [CH2-][S+](C)OC(=O)OCC#N: +16.4 ± 0.7
- COc1ccco1 → CC1C=COC1=O: -21.5 ± 0.3
- CC1=CC(C)(Cl)P(C)C1 → C/C(Cl)=C\C1(C)CP1C: +21.9 ± 0.6
- NCOC(=O)CN[N+](=O)[O-] → N=[N+]([O-])OCC(=O)OCN: +16.9 ± 0.7
- CO/C=C1\CCNC1 → CC1(C=O)CCNC1: -21.6 ± 0.6
- CC(=O)N1CC(F)C=N1 → CC(=O)[C@@H]1N=NC[C@H]1F: +13.7 ± 0.6
- COP(=O)(OC)c1ccco1 → COP(=O)(OC)C1=CC1C=O: +47.4 ± 0.8
- COC(=O)CC(F)(F)F → C=C(OC)OC(F)(F)F: +30.5 ± 0.6